[2,3] sigmatropic shift, calculated barrier and reaction energy (gas phase, electronic energies; closed-shell steps only; machine-learned potential)

barrier, reaction energy in kcal/mol
C=C/C=C\N[N+](=O)[O-]>>C=CC(C=N)ON=O  39.1 ± 2.1  -7.4 ± 0.6
C=CO[N+](=O)[O-]>>O=CCON=O  24.8 ± 2.1  -33.2 ± 0.5
O=[N+]([O-])N/C=C\O>>N=CC(O)ON=O  48.4 ± 0.5  -17.8 ± 0.5
C=CN[N+](=O)[O-]>>N=CCON=O  40.2 ± 0.4  -11.9 ± 0.5
O=[N+]([O-])N/C=C/Br>>N=CC(Br)ON=O  36.1 ± 0.6  -16.1 ± 0.5
O=C/C=C\N[N+](=O)[O-]>>N=CC(C=O)ON=O  48.5 ± 2.1  -0.2 ± 0.6
N/C=C\O[N+](=O)[O-]>>NC(C=O)ON=O  3.8 ± 0.5  -33.2 ± 0.5
CC(C)(C)/C=C\N[N+](=O)[O-]>>CC(C)(C)C(C=N)ON=O  41.4 ± 0.9  -15.8 ± 0.8
C[C@@H]1CC=C1[C@@](O)(P)SS>>CC1CC([SH]=S)/C1=C(\O)P  26.8 ± 0.8  10.0 ± 0.7
O=[N+]([O-])N/C=C/c1ccccc1>>N=CC(ON=O)c1ccccc1  34.8 ± 0.9  -9.8 ± 0.9
C=C/C=C/N[N+](=O)[O-]>>C=CC(C=N)ON=O  38.2 ± 2.1  -7.0 ± 0.6
CCON(C)C#COC(C)=O>>C[C]OC(=C=O)N(C)OCC  59.1 ± 0.8  41.8 ± 0.8